Calculated reactions, lowest barriers found (electronic energies, gas phase; relative to separate molecules; products in contact; machine-learned potential, ±0.8 kcal/mol)

**C=CC(Cl)=C=O.CC1=CCCP1**
1. C[C@]12PCC[C@H]1CC=C(Cl)C2=O; barrier 20.4 kcal/mol   energy change -53.4 kcal/mol
2. C[C@]12CC=C(Cl)C(=O)[C@H]1CCP2; barrier 21.7 kcal/mol   energy change -53.9 kcal/mol
3. C/C=C(/Cl)C(=O)C1CC=C(C)P1; barrier 49.3 kcal/mol   energy change -35.6 kcal/mol
4. C/C=C(/Cl)C(=O)CC1=CCCP1; barrier 51.7 kcal/mol   energy change -32.3 kcal/mol

---

**[N-]=[N+]=NC([O-])(F)Cc1ccc([N+](=O)[O-])cc1**
1. C=C1C=CC(=[N+]([O-])[O-])C=C1.[N-]=[N+]=NC(=O)F; barrier 28.1 kcal/mol   energy change 23.6 kcal/mol
2. N#N.O=[N+]([O-])c1ccc(C/N=C(/[O-])F)cc1; barrier 45.5 kcal/mol   energy change -56.3 kcal/mol
3. [N-]=[N+]=NC([O-])(F)Cc1ccc(ON=O)cc1; barrier 67.1 kcal/mol   energy change 6.5 kcal/mol